Calculated reactions, lowest barriers found (gas phase, electronic energies; products apart; ±3 kJ/mol)

C=C=CN(CC)COP
- C=C[CH-]/[N+](=C\C)COP: Ea = 165 kJ/mol, reaction energy 47 kJ/mol
- C#CC.CC/N=C\OP: Ea = 225 kJ/mol, reaction energy 44 kJ/mol
- C=C.C=C/C=N\COP: Ea = 255 kJ/mol, reaction energy 31 kJ/mol